Isomers, calculated energies in kcal/mol (electronic energies, gas phase; best shapes found; ±0.6 kcal/mol)

NC(=O)/C(S)=C/S  0.0
N/C(O)=C(\S)C=S  1.4
NC(=O)C(S)C=S  6.2
NC1=C(S)C(S)O1  37.7

---

CC(C)(Cl)C(=N)C=N  0.0
C[C@]1(Cl)C[C@@]1(N)C=N  13.2
CC(C)(Cl)C(N)=C=N  13.9
C[C@]1(Cl)C[C@]1(N)C=N  15.4
CC(C)(Cl)C1(N)C=N1  24.4

---

N#CCCC(=O)/N=C/C(F)F  0.0
O=C1CC=C=NC(C(F)F)N1  25.6
N=C=CCC(=O)/N=C/C(F)F  26.9
N=C1CC1C(=O)/N=C/C(F)F  37.6
FC(F)C1N=C2CCC(=N1)O2  59.0

---

CCC(=O)/C(CN)=C(\C)F  0.0
C/C=C(O)/C(CN)=C(\C)F  10.8
C=C(F)/C(CN)=C(\O)CC  10.8

---

C=COC[SiH2]OC(C)NC  0.0
C[C@H]1O[C@@H]([SiH3])OCCN1C  25.5
C=CO[C@H]([SiH3])O[C@H](C)NC  37.8

---

C=Cc1ccc(/C=C/C)cc1  0.0
C=CCc1ccc(C=C)cc1  4.7
C=Cc1ccc(C2CC2)cc1  9.5
C=CC1C=CC(=C2CC2)C=C1  49.9